Loss of water: 10 computed examples (gas phase, electronic energies; products apart; closed-shell steps only; machine-learned potential)

reaction energy in kcal/mol
CC(=C=CO)NSCO → C#C/C(C)=N/SCO.O: 6.6 ± 0.6
NCC1(O)C=CON=C1 → N/C=C1\C=CON=C1.O: 2.6 ± 0.6
COC[SiH2]CCO → C=C[SiH2]COC.O: 12.4 ± 0.5
CC(/C(Cl)=C/CO)=C(/Cl)CO → C=C(Cl)C(=C)/C(Cl)=C/CO.O: 10.8 ± 0.8
C[C@H]1C=C[C@H](O)C[C@@H]1O → C[C@H]1C=CC=C[C@@H]1O.O: 11.9 ± 0.4
CC1(O)CCNC=N1 → CC1=CCNC=N1.O: 16.6 ± 0.6
CC(C)[C@H](C)[C@@H](C)O → C=CC(C)C(C)C.O: 13.7 ± 0.3
C#C[C@](C)(O)[C@@H]1CN[C@@H]1C → C#C/C(C)=C1\CNC1C.O: 8.2 ± 0.7
CC1(O)C=CCOC1=N → C=C1C=CCOC1=N.O: 12.6 ± 0.6
C=C([C@H](C)[C@@H](C)F)[C@](C)(O)F → C=C(F)C(=C)[C@H](C)[C@@H](C)F.O: 21.6 ± 0.8